Isomers by computed energy, kcal/mol (gas phase, no zero-point energy; best shapes found; ±0.6 kcal/mol)

O=C1CCOC=N1 < O=C1CN=COC1 < C=CO/C=N/C=O < C1=N[C@@H]2O[C@H]2CO1
0, 11, 22, 84

CC[C@@H](C)C(=O)[C@@H](N)Br ≈ CC[C@@H](C)[C@@H](N)C(=O)Br < CC/C(C)=C(\O)C(N)Br < CC[C@@H](C)[C@](O)(Br)[C]N
0, 0, 12, 43

C=COB1CCO1 < C=COCCB=O < C=CB1OC1CO < C1CB2OC2CO1 < O=CB1CCOC1 < O=C1BCCOC1
0, 12, 44, 48, 56, 58

CCC/C(C=O)=P\C < CCCC(=C=O)PC ≈ CCCC(=P)C(C)=O < CCCC1C(=O)P1C < CCCC1=C(O)P1C < CCC/C([C]O)=P\C
0, 1, 1, 13, 23, 53

CNC1(C)C=CN(C)CS1 < CN/C(C)=C\C=[N+](\C)C[S-] ≈ C/N=C(\C)C/C=[N+](/C)C[S-]
0, 29, 29

CC1(C)CCCC(=O)O1 < C=C(C)CCOC(C)=O ≈ CC(=O)OCC=C(C)C < C=CC(C)(C)OC(C)=O < C=C1OCCC(C)(C)O1 < C=CC(C)(C)OC(=C)O < C#COC(C)(C)CCO
0, 16, 16, 17, 32, 45, 70

CCC1=C[C@H](S)C[C@H]1F < CC[C@@]12C[C@@H](C[C@H]1F)S2 < C=CCC(F)C(=S)CC < C=C(CC)C(F)CC=S
0, 4, 16, 19

CC1(C=O)CCN(CCl)S1 < C=C(CCNCCl)C(O)=S < C=C1CCN(CCl)SC1O < C=C(C=O)CCN(S)CCl < C[C@@]12CCN(CCl)S[C@@H]1O2
0, 4, 9, 16, 19

CC(CCC=O)=C(C#N)C#N < CC1=C(C#N)/C(=N/CC=O)C1 < C=C(C)C(=C=NCC=O)C#N < C=C(C)C(C#N)C#[N+]/C=C\[O-] < C=C(C)C1=C=NC2CN=C1O2
0, 25, 29, 48, 91

C=C1OC=C(S)C1SC < C=C1OCC(=S)C1SC < C=C1[OH+]CC([S-])=C1SC
0, 2, 45